Loss of isocyanic acid, calculated (gas phase, no zero-point energy; closed-shell steps only; ±0.6 kcal/mol)

barrier in kcal/mol
N=C(O)C1=CCC1=O | N=C=O.O=C1C=CC1 | 85.5
C=C/N=C(\C)OC(N)=O | C=CNC(C)=O.N=C=O | 15.4
N#CN(OC=N)C(=O)F | N=C=NC(=O)F.N=C=O | 45.0
NC(=O)C(O)C1CC1 | N=C=O.OCC1CC1 | 89.5